Calculated relative energies of isomers, kcal/mol (gas phase, no zero-point energy; best shapes found; from a machine-learned potential, ±0.6 kcal/mol)

CS(=O)(=O)CC(O)(O)S(C)(=O)=O < CS(=O)(=O)C(O)(O)C=S(C)(=O)O < C=S(=O)(O)CC(O)(O)S(C)(=O)=O
0.0, 38.3, 48.7

C[C@@]1(O)CC[C@]2(C)N[C@H]12 < C[C@@H]1CC[C@@]1(C)/C=N/O < C[C@@H]1CC[C@@]1(C)/C=[NH+]/[O-] < C[C@@]12CC[C@]1(C)[C@@H]2NO
0.0, 37.1, 49.9, 57.0

CSC1=C(O)CC=N1 < COC1=C(S)N=CC1 < COC1C=CN=C1S < COC1=C([S-])[NH+]=CC1 < C[SH+]C1=C([O-])CC=N1
0.0, 14.2, 16.6, 28.5, 31.7

C=C(CCCl)C(C)N < C[C@@H](N)[C@@]1(C)C[C@H]1Cl < C[C@@]1(CCCl)C[C@H]1N < C[C@@H]1N[C@]1(C)CCCl
0.0, 4.4, 4.8, 6.6